Reactions found by calculation (gas phase, no zero-point energy; products apart, ions in contact; closed-shell steps only; from a machine-learned potential)

CC[C:1](C)(C=[C:2]=S)[O:3][CH3:4] → CC/[C:1](C)=C\[CH:2]=S.[O:3]=[CH2:4] (loss of formaldehyde): broken C1–O3, C4–H5; formed C2–H5; Ea = 196 ± 3 kJ/mol, energy change 23 ± 3 kJ/mol

CC[C:1](C)(C=[C:2]=S)[O:3][CH3:4] → CC/[C:1](C)=C/[CH:2]=S.[O:3]=[CH2:4] (loss of formaldehyde): broken C1–O3, C4–H5; formed C2–H5; Ea = 198 ± 3 kJ/mol, energy change 23 ± 3 kJ/mol

CCC(C)(C=[C:1]=[S:2])O[CH3:3] → CCC1(C)C=[C:1]([SH:2])[CH2:3]O1 (rearrangement): broken C3–H4; formed C1–C3, S2–H4; Ea = 215 ± 3 kJ/mol, energy change -90 ± 3 kJ/mol

COC(C)(C=[C:2]=[S:3])C[CH3:1] → COC1(C)C=[C:2]([SH:3])[CH2:1]C1 (rearrangement): broken C1–H4; formed C1–C2, S3–H4; Ea = 235 ± 3 kJ/mol, energy change -75 ± 3 kJ/mol

CO[C:2](C)(C=[C:3]=S)[CH2:1]C → CO/[C:2](C)=C/[C:3](=S)[CH2:1]C ([1,3] shift of a group): broken C1–C2; formed C1–C3; Ea = 300 ± 3 kJ/mol, energy change -50 ± 3 kJ/mol


COCC[BH-:1](C)[N+](C(C)CN)=[O:2] → COCC[B:1](C)N(C(C)CN)[OH:2] ([1,3] hydrogen shift): broken B1–H3; formed H3–O2; Ea = 210 ± 9 kJ/mol, energy change -153 ± 4 kJ/mol


C[B:1](NOC[OH:3])[OH:2] → C[B:1]1NOC[O:3]1.[OH2:2] (loss of water): broken B1–O2, O3–H4; formed B1–O3, O2–H4; Ea = 139 ± 2 kJ/mol, energy change 55 ± 2 kJ/mol

CB(O)N[O:1][CH2:2][OH:3] → CB(O)N[OH:1].[CH2:2]=[O:3] (loss of formaldehyde): broken O1–C2, O3–H4; formed O1–H4; Ea = 201 ± 2 kJ/mol, energy change 97 ± 2 kJ/mol

O[B:2](NOC[OH:3])[CH3:1] → O[B:2]1NOC[O:3]1.[CH4:1] (loss of methane): broken C1–B2, O3–H4; formed C1–H4, B2–O3; Ea = 224 ± 2 kJ/mol, energy change -48 ± 2 kJ/mol


CN(C)/C(Cl)=[C:2](\[Br:1])[CH:3]=O → CN(C)/C(Cl)=[CH:2]/[C:3]#[O+].[Br-:1] (loss of bromide): broken Br1–C2, C3–H4; formed C2–H4; Ea = 327 ± 3 kJ/mol, energy change 31 ± 3 kJ/mol

CN(C)/C(Cl)=C(\Br)[CH:1]=[O:2] → CN(C)/C(Cl)=C(\Br)[C:1][OH:2] ([1,2] hydrogen shift): broken C1–H3; formed O2–H3; Ea = 356 ± 3 kJ/mol, energy change 221 ± 3 kJ/mol